Calculated reactions, lowest barriers found (gas phase, electronic energies; reactants and products apart; closed-shell steps only)

From C=C(NS)N(C=O)SN

| product | barrier (kcal/mol) | reaction energy (kcal/mol) |
|---|---|---|
| C/C(=N/C=O)NS.N=S | 33 ± 1 | 32 ± 1 |
| C=C1N(SN)C(O)[NH+]1[S-] | 36 ± 1 | 31 ± 1 |
| C/C(=N/S)N(C=O)SN | 56 ± 1 | -8 ± 1 |

From C1SP2CNN12.C=C1NC1CCl

| product | barrier (kcal/mol) | reaction energy (kcal/mol) |
|---|---|---|
| C[C@]1(N2CP3SCN23)N[C@@H]1CCl | 49 ± 1 | -35 ± 1 |

From C/C=C1/C(C)P(C)C1(O)O

| product | barrier (kcal/mol) | reaction energy (kcal/mol) |
|---|---|---|
| C/C=C1\C(=O)P(C)C1C.O | 43 ± 1 | 3 ± 1 |

From C=C([C@H](O)CN)[C@](C)(N)OC

| product | barrier (kcal/mol) | reaction energy (kcal/mol) |
|---|---|---|
| C/C(N)=C(/C)C(O)CN.C=O | 41 ± 1 | 10 ± 1 |
| C=C(C(C)=N)C(O)CN.CO | 44 ± 1 | 10 ± 1 |

From C=C(C)N(C)C(=C)Br

| product | barrier (kcal/mol) | reaction energy (kcal/mol) |
|---|---|---|
| Br.C#CN(C)C(=C)C | 39 ± 1 | 35 ± 1 |
| C=C1CC(C)(Br)N1C | 60 ± 1 | -5 ± 1 |
| C#CN(C)C(C)(C)Br | 60 ± 1 | 14 ± 1 |
| C#CC.C/N=C(/C)Br | 64 ± 1 | 23 ± 1 |
| C/N=C(/C)Br.C=C=C | 66 ± 1 | 24 ± 1 |
| [CH-]=C(Br)[NH+](C)C(=C)C | 69 ± 1 | 61 ± 1 |

From CB/C(C)=C/C.S=C1OC1Br

| product | barrier (kcal/mol) | reaction energy (kcal/mol) |
|---|---|---|
| C=C[C@](C)(BC)S[C@@H]1O[C@H]1Br | 26 ± 1 | -17 ± 1 |
| C=CC1(C)[BH-](C)[S+]1C1OC1Br | 27 ± 1 | -21 ± 1 |
| C=C[C@](C)(BC)[C@]1(S)O[C@@H]1Br | 27 ± 1 | -18 ± 1 |

From BO/C(C)=C(/Cl)CCN=C

| product | barrier (kcal/mol) | reaction energy (kcal/mol) |
|---|---|---|
| BOC(C)(CN=C)C(=C)Cl | 33 ± 1 | 1 ± 1 |

From C[C@H]1C(=O)[Si@@]1(C)N

| product | barrier (kcal/mol) | reaction energy (kcal/mol) |
|---|---|---|
| C/C=[Si](/C)N.[C-]#[O+] | 10 ± 1 | 1 ± 1 |
| C/C=C1/O[Si]1(C)N | 17 ± 1 | -27 ± 1 |
| CC1=C(O)[Si]1(C)N | 66 ± 1 | -7 ± 1 |

From NOC(=S)C(=S)Br

| product | barrier (kcal/mol) | reaction energy (kcal/mol) |
|---|---|---|
| Br.S=C1NOC1=S | 29 ± 1 | 14 ± 1 |
| S=C1ONC1(S)Br | 38 ± 1 | 5 ± 1 |
| NO[C@@]12S[C@]1(Br)S2 | 45 ± 1 | 41 ± 1 |
| N=O.S=CC(=S)Br | 79 ± 2 | 36 ± 1 |

From CC1=NSC=CC1C

| product | barrier (kcal/mol) | reaction energy (kcal/mol) |
|---|---|---|
| CC1=C(C)[N-][SH+]C=C1 | 37 ± 1 | 32 ± 1 |
| C/C=C\C=S.CC#N | 46 ± 1 | 17 ± 1 |
| C=C1NSC=CC1C | 66 ± 1 | 16 ± 1 |
| CC1=N[C@H]2S[C@H]2[C@H]1C | 84 ± 2 | -3 ± 1 |

From C=C=C(O)/C(=N\C)NOC

| product | barrier (kcal/mol) | reaction energy (kcal/mol) |
|---|---|---|
| C=C/C(O)=C(\N=C)NOC | 26 ± 1 | -16 ± 1 |
| C=C=C(O)C(=N)NC.C=O | 39 ± 1 | -32 ± 1 |
| CONC1=NCC(C)C1=O | 59 ± 1 | -50 ± 1 |

From C[BH-](C)C(N)C#[O+]

| product | barrier (kcal/mol) | reaction energy (kcal/mol) |
|---|---|---|
| CB(C)C(N)C=O | 6 ± 1 | -32 ± 1 |
| CBC(N)C(C)=O | 21 ± 1 | -25 ± 1 |
| CB(C)CC(N)=O | 22 ± 1 | -57 ± 1 |
| C.CBC(N)=C=O | 31 ± 1 | -8 ± 1 |